Calculated reaction energies (gas phase, electronic energies; reactants and products apart)

{"reactant": "CC1=NC[Si](C)(F)S1", "reactions_kcal_mol": [{"product": "C=C=NC[Si](C)(F)S", "reaction_energy": 31, "error": 1}, {"product": "CC(=S)/N=C\\[SiH](C)F", "reaction_energy": 45, "error": 1}, {"product": "CC1=[NH+][CH-][Si](C)(F)S1", "reaction_energy": 24, "error": 1, "type": "[1,2] hydrogen shift"}, {"product": "C=C1NC[Si](C)(F)S1", "reaction_energy": 13, "error": 1, "type": "[1,3] hydrogen shift"}, {"product": "C=[Si](F)C/N=C(/C)S", "reaction_energy": 73, "error": 1}, {"product": "Cc1nc[si](C)s1.F", "reaction_energy": 78, "error": 1, "type": "loss of hydrogen fluoride"}]}

{"reactant": "C/C=C/CN(S)N=C=O", "reactions_kcal_mol": [{"product": "CC1C([O-])=N[N+]2(S)CC12", "reaction_energy": 18, "error": 1}, {"product": "C=CC(C)C(=O)/N=N/S", "reaction_energy": -2, "error": 1, "type": "[3,3] sigmatropic shift"}, {"product": "C=CC(C)C(=O)/N=N\\S", "reaction_energy": -2, "error": 1, "type": "[3,3] sigmatropic shift"}, {"product": "C/C=C/CN=S.N=C=O", "reaction_energy": -1, "error": 2, "type": "loss of isocyanic acid"}, {"product": "C/C=C/C=N/S.N=C=O", "reaction_energy": -25, "error": 1, "type": "loss of isocyanic acid"}, {"product": "CC1C=CN(S)NC1=O", "reaction_energy": -21, "error": 1}]}

{"reactant": "CC1C=C1OO.O=C[C@@H]1N[C@H]1Cl", "reactions_kcal_mol": [{"product": "CC1=C[C@@]1(OO)OC[C@@H]1N[C@H]1Cl", "reaction_energy": -19, "error": 1, "type": "addition"}, {"product": "C[C@@H]1C[C@@]1(OO)O/C=C1/N[C@H]1Cl", "reaction_energy": -25, "error": 1, "type": "addition"}]}

{"reactant": "BN(CO)C(C)(O)N=O", "reactions_kcal_mol": [{"product": "CC(=[N+]=O)N([BH2-]O)CO", "reaction_energy": 6, "error": 1, "type": "[1,3] shift of a group"}, {"product": "BN(CO)C(=C)O.N=O", "reaction_energy": 30, "error": 1}, {"product": "BNC(C)(O)N=O.C=O", "reaction_energy": 16, "error": 1, "type": "loss of formaldehyde"}, {"product": "BNCO.CC(=O)N=O", "reaction_energy": 14, "error": 2}]}